C#CCC(C)=C=O with 6 partners: lowest calculated barriers found (gas phase, no zero-point energy; relative to separate molecules; from a machine-learned potential)

| partner | products | barrier (kcal/mol) | reaction energy (kcal/mol) |
|---|---|---|---|
| dimethylborane | CB(C)/C=C/CC(C)=C=O | 3.3 ± 0.7 | -50.4 ± 0.7 |
| ozone | CC(=C=O)CC1=COOO1 | 7.5 ± 0.5 | -63.7 ± 0.4 |
| hydrogen bromide | C#CCC(C)C(=O)Br | 8.8 ± 0.6 | -32.3 ± 0.6 |
| phosphaethene | C#C/C=C(\C)C(=O)PC | 19.1 ± 0.6 | -39.2 ± 0.6 |
| cyclopentadiene | CC(=C=O)CC1=C[C@H]2C=C[C@@H]1C2 | 21.9 ± 0.5 | -33.9 ± 0.5 |
| water | C#CCC(C)=C(O)O | 33.9 ± 0.3 | -15.1 ± 0.3 |